Computed reactant, transition state and product (electronic energies, gas phase; machine-learned potential, ±0.6 kcal/mol)

C=C(F)C(S)/N=C\C → C=C(F)C([S-])/[NH+]=C\C ([1,3] hydrogen shift)

Start (Å)
C -2.36 -0.99 1.21
C -1.17 -1.32 0.72
F -0.65 -2.53 0.97
C -0.30 -0.47 -0.14
S -0.03 -1.24 -1.77
N 0.96 -0.24 0.54
C 1.62 0.82 0.28
C 1.31 1.92 -0.69
H -2.77 -0.02 1.01
H -2.92 -1.69 1.82
H -0.86 0.45 -0.36
H 0.75 -2.22 -1.30
H 2.54 0.94 0.84
H 1.11 2.85 -0.15
H 2.19 2.10 -1.31
H 0.47 1.70 -1.34

Saddle point (Å), 30 kcal/mol above the start
C -2.42 -0.50 0.43
C -1.25 -1.09 0.23
F -0.88 -2.14 0.97
C -0.24 -0.69 -0.79
S 0.23 -1.95 -2.02
N 1.12 -0.61 -0.18
C 1.70 0.45 0.26
C 1.06 1.77 0.47
H -2.70 0.35 -0.17
H -3.11 -0.88 1.17
H -0.54 0.25 -1.24
H 1.44 -1.60 -0.87
H 2.75 0.34 0.51
H 1.16 2.05 1.51
H 1.58 2.53 -0.12
H 0.00 1.77 0.20

Product (Å), 20 kcal/mol from the start
C -2.58 -1.00 0.35
C -1.31 -1.31 0.18
F -0.81 -2.45 0.70
C -0.28 -0.53 -0.57
S 0.32 -1.30 -2.06
N 0.93 -0.45 0.28
C 1.67 0.59 0.48
C 1.31 1.93 -0.03
H -2.96 -0.07 -0.06
H -3.26 -1.67 0.86
H -0.66 0.48 -0.72
H 1.28 -1.37 0.52
H 2.62 0.41 0.95
H 2.07 2.65 0.23
H 1.22 1.88 -1.12
H 0.35 2.27 0.36

Changing bonds at start, saddle and product (Å; atoms numbered as listed): S5–H12 1.34, 1.71, 2.76; N6–H12 2.71, 1.25, 1.02


C/C(=C(\[SiH3])C(C)C)C(N)Cl → C/C(C=N)=C(\[SiH3])C(C)C.Cl (loss of hydrogen chloride)

Start (Å)
C -0.01 2.65 -0.31
C -0.20 1.18 -0.52
C 0.13 0.24 0.38
Si 0.93 0.77 2.00
C -0.14 -1.24 0.18
C -1.03 -1.79 1.30
C 1.16 -2.04 0.09
C -0.79 0.89 -1.89
N 0.05 0.12 -2.71
Cl -2.52 0.19 -1.68
H 0.65 3.07 -1.08
H 0.40 2.90 0.66
H -0.98 3.16 -0.40
H -0.02 1.52 2.85
H 1.39 -0.41 2.75
H 2.10 1.64 1.75
H -0.69 -1.38 -0.74
H -0.55 -1.70 2.27
H -1.25 -2.84 1.13
H -1.97 -1.24 1.33
H 1.80 -1.68 -0.72
H 1.74 -1.98 1.01
H 0.94 -3.10 -0.09
H -1.02 1.82 -2.39
H -0.35 -0.04 -3.63
H 0.32 -0.76 -2.30

Saddle point (Å), 20 kcal/mol above the start
C 0.22 2.74 -0.33
C 0.04 1.26 -0.54
C 0.24 0.29 0.39
Si 0.95 0.77 2.07
C -0.17 -1.16 0.18
C -1.10 -1.61 1.31
C 1.04 -2.08 0.07
C -0.53 0.93 -1.84
N -0.00 0.07 -2.64
Cl -2.80 -0.58 -2.39
H 0.97 3.15 -1.00
H 0.51 2.98 0.69
H -0.72 3.25 -0.54
H -0.09 1.41 2.90
H 1.44 -0.44 2.76
H 2.07 1.70 1.90
H -0.77 -1.24 -0.73
H -0.59 -1.60 2.28
H -1.43 -2.62 1.12
H -1.98 -0.97 1.36
H 1.70 -1.79 -0.75
H 1.64 -2.06 0.99
H 0.72 -3.10 -0.10
H -1.41 1.45 -2.22
H -0.63 -0.30 -3.36
H 0.79 -0.48 -2.34

Product (Å), 7 kcal/mol from the start
C 0.10 2.66 -0.32
C -0.12 1.18 -0.44
C 0.21 0.28 0.52
Si 1.09 0.89 2.07
C -0.11 -1.20 0.41
C -0.92 -1.68 1.62
C 1.16 -2.04 0.25
C -0.77 0.81 -1.71
N -0.40 -0.09 -2.54
Cl -2.32 -0.22 -4.92
H 0.86 3.00 -1.03
H 0.41 2.97 0.67
H -0.82 3.19 -0.57
H 0.20 1.72 2.90
H 1.55 -0.26 2.87
H 2.28 1.69 1.70
H -0.73 -1.36 -0.47
H -0.34 -1.61 2.54
H -1.21 -2.72 1.48
H -1.83 -1.09 1.74
H 1.73 -1.73 -0.63
H 1.81 -1.93 1.12
H 0.91 -3.09 0.15
H -1.64 1.40 -2.00
H -1.42 -0.25 -3.95
H 0.44 -0.57 -2.22

Changing bonds at start, saddle and product (Å; atoms numbered as listed): C8–Cl10 1.87, 2.78, 3.71; N9–H25 1.01, 1.02, 1.75; Cl10–H25 2.93, 2.40, 1.32